Loss of hydrogen fluoride: 15 computed examples (electronic energies, gas phase; closed-shell steps only)

(barrier; kcal/mol)
CC(C)(S)O[C@H]1C[C@@]1(F)Cl | CC(C)(S)OC1C=C1Cl.F | 78.9 ± 0.7
C[C@H]1O[C@@](C)(Br)[C@]1(C)F | C=C1[C@@H](C)O[C@@]1(C)Br.F | 63.5 ± 0.6
CC(C)(S)O[C@H]1C[C@@]1(F)Cl | CC(C)(S)OC1=C(Cl)C1.F | 83.2 ± 0.7
C[C@H]1C=C[C@H](F)[C@@]1(C)C=O | CC1=CC=CC1(C)C=O.F | 57.6 ± 0.7
OCCC(F)CCO | F.OC/C=C\CCO | 61.9 ± 0.6
CC(C)SNC(Br)CF | C=C(Br)NSC(C)C.F | 74.2 ± 0.6
C=C[C@](C)(CC)[C@@H](C)F | C=CC(C)(C=C)CC.F | 60.5 ± 0.6
N=C(F)CCO | F.N#CCCO | 44.0 ± 0.4
CN1CNC(F)C(=O)N1 | CN1CN=CC(=O)N1.F | 38.3 ± 0.7
CCC(F)(CC)SS | C/C=C(/CC)SS.F | 60.6 ± 0.6
CC#CC(C=C=NF)CC | CC#C/C(=C\C#N)CC.F | 36.7 ± 2.1
CPC(O)(F)Cl | C/P=C(/O)Cl.F | 55.0 ± 0.4
C=CCCCC(O)F | C=CCCCC=O.F | 44.1 ± 0.6
CC(C)(C(=O)F)C(N)N | CC(C)(C=O)C(=N)N.F | 59.2 ± 0.6
C=C1[C@H](P)O[C@]1(O)F | C=C1C(=O)OC1P.F | 31.4 ± 0.6